Isomers by computed energy, kcal/mol (gas phase, electronic energies; best shapes found)

| isomer | energy |
|---|---|
| CS[C@H]1CCS[C@@H]1S | 0.0 |
| CSC1(CS)CCS1 | 12.5 ± 0.6 |
| CS/C(=C\S)CCS | 14.2 ± 0.6 |
| CSC(C=S)CCS | 18.1 ± 0.6 |

| isomer | energy |
|---|---|
| CC#CC#C[SiH2]S | 0.0 |
| CC=C=C=C1[SiH2]S1 | 15.8 ± 0.5 |
| CC#CC#CS[SiH3] | 18.7 ± 0.5 |
| CC#CC([SiH3])=C=S | 19.0 ± 0.5 |
| C=C=C=C=CS[SiH3] | 28.2 ± 0.5 |

| isomer | energy |
|---|---|
| C[C@@H]1CC(=N)[C@@H](Cl)C1 | 0.0 |
| CC1(C)CC(Cl)C1=N | 17.0 ± 0.6 |
| C[C@]12C[C@H](Cl)[C@@]1(N)C2 | 29.3 ± 0.6 |
| CC1(CCCl)CC1=N | 35.9 ± 0.6 |

| isomer | energy |
|---|---|
| C=NC(CC)C(=C)C(=O)F | 0.0 |
| CO[C@@]1(F)CC2=NCC[C@@H]21 | 21.9 ± 0.7 |
| C=C1/C(=N/C)CC1(F)OC | 30.7 ± 0.7 |
| C=N[C@H]1C[C@](F)(OC)C1=C | 35.5 ± 0.7 |
| C#CC(F)(C/C=N/C)OC | 45.3 ± 0.7 |

| isomer | energy |
|---|---|
| C=C1C=NC(=S)/C1=C/C | 0.0 |
| C=CC1=C(C)C=NC1=S | 2.8 ± 0.6 |
| C=CC1=C(S)N=CC1=C | 4.9 ± 0.6 |
| C=C1C=NC(=S)C12CC2 | 6.5 ± 0.7 |
| C=CC1=C([S-])[NH+]=CC1=C | 11.6 ± 2.1 |
| C=C1[C]NC(=S)/C1=C/C | 28.7 ± 0.6 |

| isomer | energy |
|---|---|
| CC1=N[C@H](C)C(=O)[C@@H]1C | 0.0 |
| C=C1N[C@H](C)C(=O)[C@@H]1C | 7.8 ± 0.6 |
| C=CC(=O)C(C)C(C)=N | 18.4 ± 0.6 |
| C=C1[NH2+]C(C)C([O-])=C1C | 35.2 ± 0.6 |